Calculated reactions, lowest barriers found (gas phase, no zero-point energy; reactants and products apart; closed-shell steps only; from a machine-learned potential)

CC1(C)C=CC(=N)C1=S
  C=C(C)/C=C\C(=N)C=S   Ea = 3.03 ± 0.03 eV, ΔE = 1.17 ± 0.03 eV
  C=C(C)/C=C\C(N)=C=S   Ea = 3.55 ± 0.03 eV, ΔE = 1.51 ± 0.03 eV
  C[C@@]12C=CC(=[NH2+])[C@]1([S-])C2   Ea = 3.66 ± 0.09 eV, ΔE = 1.11 ± 0.03 eV
  C[C@@]12C[C@@H]1CC(=N)C2=S   Ea = 3.85 ± 0.03 eV, ΔE = 0.32 ± 0.03 eV

FC1=CCCC1=S
  C=C/C(F)=C1\CS1   Ea = 2.61 ± 0.09 eV, ΔE = 1.25 ± 0.02 eV  ([1,5] shift of a group)
  FC1=CCC=C1S   Ea = 2.75 ± 0.02 eV, ΔE = 0.19 ± 0.02 eV  ([1,3] hydrogen shift)
  FC1=C(S)CC=C1   Ea = 3.13 ± 0.02 eV, ΔE = 0.23 ± 0.02 eV  ([1,5] hydrogen shift)
  C/C=C\C(F)=C=S   Ea = 4.36 ± 0.02 eV, ΔE = 1.40 ± 0.02 eV

N=CC(=S)C(F)C=O
  N=C/C(S)=C\F.[C-]#[O+]   Ea = 1.35 ± 0.02 eV, ΔE = -0.14 ± 0.02 eV  (loss of carbon monoxide)
  O[C@@H]1N=CC(=S)[C@H]1F   Ea = 1.69 ± 0.02 eV, ΔE = -0.46 ± 0.02 eV
  N=C/C(S)=C(\F)C=O   Ea = 2.20 ± 0.02 eV, ΔE = -0.15 ± 0.02 eV  ([1,3] hydrogen shift)
  N=C=C1S[C@@H](O)[C@@H]1F   Ea = 2.72 ± 0.03 eV, ΔE = 0.52 ± 0.02 eV
  N=C/C(S)=C(/F)C=O   Ea = 2.74 ± 0.02 eV, ΔE = -0.24 ± 0.02 eV  ([1,3] hydrogen shift)
  FC1[C-]2C3NC1O[S+]23   Ea = 3.00 ± 0.02 eV, ΔE = 1.94 ± 0.03 eV
  N=CC(=S)/C(F)=C\O   Ea = 3.02 ± 0.03 eV, ΔE = -0.19 ± 0.02 eV  ([1,3] hydrogen shift)
  NC1S/C1=C(\F)C=O   Ea = 3.07 ± 0.03 eV, ΔE = 0.10 ± 0.02 eV
  N=C=C1SOCC1F   Ea = 3.24 ± 0.02 eV, ΔE = 0.79 ± 0.02 eV

N#CC(F)(Cl)CNO
  C=NO.N=C=C(F)Cl   Ea = 2.45 ± 0.02 eV, ΔE = 1.97 ± 0.02 eV
  N#CC(F)(Cl)C=N.O   Ea = 2.62 ± 0.02 eV, ΔE = -0.91 ± 0.02 eV  (loss of water)
  N=C1ONCC1(F)Cl   Ea = 2.81 ± 0.02 eV, ΔE = -0.29 ± 0.02 eV
  CC(F)(Cl)C#N.N=O   Ea = 4.99 ± 0.03 eV, ΔE = 1.09 ± 0.02 eV

C=C1CC(N)O1.CC(=S)P(F)F
  C=C(S[C@@]1(C)C[C@H](N)O1)P(F)F   Ea = 0.96 ± 0.04 eV, ΔE = -0.94 ± 0.04 eV  (addition)

CCCCC(C)(N)N
  CCCCC(C)=N.N   Ea = 2.52 ± 0.02 eV, ΔE = 0.48 ± 0.02 eV  (loss of ammonia)
  CCC/C=C(/C)N.N   Ea = 3.10 ± 0.02 eV, ΔE = 0.57 ± 0.02 eV  (loss of ammonia)
  C.CCCCC(=N)N   Ea = 3.75 ± 0.02 eV, ΔE = 0.25 ± 0.02 eV  (loss of methane)
  CC(=N)N.CCCC   Ea = 3.84 ± 0.02 eV, ΔE = 0.32 ± 0.02 eV
  CCCC(C)(N)CN   Ea = 4.89 ± 0.03 eV, ΔE = 0.19 ± 0.02 eV

CCC[C@@]1(C[C@@H](C)O)CBO1
  B=O.C=C(CCC)CC(C)O   Ea = 1.52 ± 0.03 eV, ΔE = 0.35 ± 0.03 eV  (retro-[2+2] cycloaddition)
  C=CCC1(CCC)CBO1.O   Ea = 3.17 ± 0.03 eV, ΔE = 0.71 ± 0.03 eV  (loss of water)
  CC=O.CCCC1(C)CBO1   Ea = 3.96 ± 0.03 eV, ΔE = 0.61 ± 0.03 eV  (loss of acetaldehyde)
  C.CCCC1(CC=O)CBO1   Ea = 3.96 ± 0.03 eV, ΔE = 0.62 ± 0.03 eV  (loss of methane)

CC(C)C1(N)CS1
  CC(C)C(=N)CS   Ea = 0.98 ± 0.02 eV, ΔE = -0.01 ± 0.02 eV
  CC(C)=C(N)CS   Ea = 1.65 ± 0.02 eV, ΔE = 0.10 ± 0.02 eV
  CC(C)C(N)C=S   Ea = 1.83 ± 0.02 eV, ΔE = 0.26 ± 0.02 eV
  CC(C)/C(N)=C\S   Ea = 1.89 ± 0.02 eV, ΔE = 0.11 ± 0.02 eV
  CC(C)C(=S)CN   Ea = 2.61 ± 0.02 eV, ΔE = 0.17 ± 0.02 eV
  CC(C)C1([NH3+])[CH-]S1   Ea = 3.00 ± 0.02 eV, ΔE = 2.81 ± 0.02 eV  ([1,3] hydrogen shift)
  CC(C)CC(N)=S   Ea = 3.22 ± 0.09 eV, ΔE = -0.62 ± 0.02 eV

C=NCCN=N.CNCCN=N
  C=NC/C=N\NNNCCNC   Ea = 1.75 ± 0.04 eV, ΔE = -0.12 ± 0.04 eV  (addition)
  CNC/C=N/NN(C)CCN=N   Ea = 2.29 ± 0.04 eV, ΔE = -0.16 ± 0.04 eV  (addition)

C=CS/C=C/F.NC1ON1CF
  C=CS[C@@H](CF)N[C@@H]1ON1CF   Ea = 2.90 ± 0.04 eV, ΔE = -0.66 ± 0.04 eV  (addition)

CS/C=C/F.OC1=COCP1
  CS[C@@H](CF)[C@@H]1OCP=C1O   Ea = 1.08 ± 0.03 eV, ΔE = -1.36 ± 0.03 eV  (addition)

C=C(O)C(N)Cl.CB1CC=CC1
  C=C(OB(C)C/C=C\C)C(N)Cl   Ea = 1.31 ± 0.04 eV, ΔE = -1.52 ± 0.04 eV
  CB1CCC(C/C(O)=C(/N)Cl)C1   Ea = 1.52 ± 0.04 eV, ΔE = -1.06 ± 0.04 eV  (addition)